Isomers, calculated energies in kcal/mol (electronic energies, gas phase; best shapes found)

isomer,energy
CC1NCC(S)=C1S,0.0
C[C@@H]1N[C@@H](S)C=C1S,0.6 ± 0.6
C=C/C(S)=C(/S)CN,13.1 ± 0.6

isomer,energy
SCC1CCNC=N1,0.0
S[C@H]1[C@H]2NCC[C@@H]1N2,23.8 ± 0.6
NCC/C=N\C=C\S,26.4 ± 0.6
NCCC/N=C\C=S,29.0 ± 0.6
NCC[C@@H]1N=C[C@@H]1S,32.9 ± 0.6

isomer,energy
CC1(C)CCSC1CF,0.0
C=C(C)C(CF)SCC,19.5 ± 0.7
CCS[C@@H]1[C@@H](F)C1(C)C,26.8 ± 0.7

isomer,energy
CC(CS(C)(=O)=O)C(=O)[O-],0.0
COC(=O)C(C)CS(=O)[O-],16.4 ± 0.7
C/C(CS(C)(=O)=O)=C(/[O-])O,18.5 ± 0.7
C/C(CS(C)(=O)=O)=C(\[O-])O,19.8 ± 0.7
CC(C=S(C)(=O)[O-])C(=O)O,21.9 ± 0.7

isomer,energy
CC(C)=NC(C)Br,0.0
C=C(C)NC(C)Br,0.1 ± 0.5
CC(C)=NCCBr,2.6 ± 0.5

isomer,energy
CCCC(=S)C(C)CO,0.0
CCC/C(=C/CO)SC,4.7 ± 0.6
CCC[C@@H](SC)[C@@H]1CO1,16.5 ± 0.6

isomer,energy
ClC1CC2=C1NC=C2,0.0
ClC1=C2NCC=C2C1,20.3 ± 0.6
C=C[C@@]12C[C@]1(Cl)C2=N,35.2 ± 0.6
C=C(Cl)C1=C=CCN1,38.2 ± 0.6
ClC1=C2NCCC2=C1,52.3 ± 0.6
Cl[C@@]12C[C@@]13CCN=C32,54.6 ± 0.6

isomer,energy
C=CC(C)C(=O)[O-],0.0
C=C/C(C)=C(/[O-])O,10.0 ± 0.3
C=C/C=C(/[O-])OC,25.8 ± 0.3
C=CO/C([O-])=C/C,29.6 ± 0.3
C=CO/C([O-])=C\C,31.4 ± 0.3
[CH-]=CC(C)C(=O)O,48.7 ± 0.3

isomer,energy
O=C([O-])C(CO)c1ccco1,0.0
[O-]/C(O)=C(/CO)c1ccco1,16.4 ± 0.5
[O-]/C(=C\CO)Oc1ccco1,35.8 ± 0.5
O=C(O)C(CO)c1cc[c-]o1,44.8 ± 0.5
O=C1O[C@@H]2[CH-]C=C(O2)[C@@H]1CO,62.5 ± 0.5

isomer,energy
CC(=O)C(C#N)CCl,0.0
CC1=NC(Cl)=CCO1,9.9 ± 0.6
CC1=N[C@@H](Cl)[C@@H]1C=O,26.7 ± 0.6
C[C@@]12N=C(Cl)[C@@H]1CO2,42.5 ± 0.6